Easiest reactions found, calculated (gas phase, no zero-point energy; relative to the pair in contact; products in contact)

# CSC(=O)Cc1ccc(Cl)cc1.[F-]
1. CSC([O-])(F)Cc1ccc(Cl)cc1; energy change -3.7 ± 1.0 kcal/mol   barrier 4.4 ± 0.9 kcal/mol
2. CF.O=C([S-])Cc1ccc(Cl)cc1; energy change -6.3 ± 0.9 kcal/mol   barrier 57.4 ± 1.0 kcal/mol

---

# CSC(=O)CC1CC1.[Cl-]
1. CSC(=O)C[CH-]CCCl; energy change 50.0 ± 0.6 kcal/mol   barrier 54.9 ± 0.6 kcal/mol
2. CCl.O=C([S-])CC1CC1; energy change 14.3 ± 0.6 kcal/mol   barrier 65.7 ± 0.6 kcal/mol
3. [CH2-]C(CCl)CC(=O)SC; energy change 58.4 ± 0.7 kcal/mol   barrier 76.0 ± 2.2 kcal/mol

---

# CSC(=O)Cc1cccs1.C[S-]
1. CSC([O-])(Cc1cccs1)SC; energy change -8.4 ± 0.8 kcal/mol   barrier 0.6 ± 0.8 kcal/mol
2. [CH2-]SC1C=C(CC(=O)SC)SC1; energy change 33.8 ± 0.9 kcal/mol   barrier 40.5 ± 0.8 kcal/mol
3. CSC.O=C([S-])Cc1cccs1; energy change -21.4 ± 0.8 kcal/mol   barrier 47.4 ± 0.8 kcal/mol

---

# CSC(=O)CCC#N.[C-]#N
1. CSC([O-])(C#N)CCC#N; energy change -5.9 ± 0.7 kcal/mol   barrier 5.4 ± 0.7 kcal/mol
2. C#N.CS/C([O-])=C\CC#N; energy change 1.7 ± 0.7 kcal/mol   barrier 12.0 ± 0.7 kcal/mol
3. C#N.CSC(=O)C[CH-]C#N; energy change 15.2 ± 0.7 kcal/mol   barrier 18.6 ± 0.7 kcal/mol
4. CSC(=O)CC/[C-]=N\C#N; energy change 38.1 ± 0.7 kcal/mol   barrier 55.0 ± 0.7 kcal/mol
5. C[S-].N#CCCC#N.[C-]#[O+]; energy change 3.6 ± 0.7 kcal/mol   barrier 56.4 ± 0.7 kcal/mol
6. CS[C]CCC#N.[N-]=C=O; energy change 36.6 ± 0.7 kcal/mol   barrier 59.5 ± 0.8 kcal/mol
7. CC#N.N#CCCC(=O)[S-]; energy change -28.0 ± 0.7 kcal/mol   barrier 63.9 ± 0.7 kcal/mol